Substituent effects on [R]C[NH3+] (loss of hydrogen), computed (gas phase, electronic energies; products in contact; closed-shell steps only; lowest routes found; from a machine-learned potential, ±0.5 kcal/mol)

R = bromo: [NH3+]CBr → [H][H].[NH2+]=CBr

R,barrier / kcal/mol,reaction energy / kcal/mol
methoxy,79,+16
tert-butyl,80,+28
isopropyl,81,+29
ethyl,82,+30
silyl,82,+33
hydroxy,82,+18
cyclobutyl,83,+29
isopropenyl,83,+22
methyl,83,+29
methylthio,83,+21
cyclopropyl,84,+24
vinyl,84,+24
dimethylamino,84,+2
dihydroxyboryl,84,+35
methoxymethyl,86,+32
mercapto,86,+25
hydroxymethyl,86,+32
chloromethyl,86,+34
allyl,87,+34
propargyl,87,+37
fluoromethyl,87,+34
trifluoromethoxy,87,+28
bromo,87,+33
oxiranyl,87,+32
fluoro,87,+32
2-hydroxyethyl,88,+34
H,88,+40
chloro,88,+32
cyanomethyl,90,+34
difluoromethyl,91,+43
acetyl,92,+41
formyl,93,+42
cyano,93,+40
methoxycarbonyl,94,+44